Lowest calculated barriers found (gas phase, no zero-point energy; reactants and products apart; closed-shell steps only)

{"reactant": "CNN(C)/C=C/OC", "reactions_kj_mol": [{"product": "C/N=C\\COC.C=N", "barrier": 192, "reaction_energy": -12, "error": 3}]}

{"reactant": "CC1=CCCC(C)(C)O1", "reactions_kj_mol": [{"product": "C=C(C)C.C=CC(C)=O", "barrier": 221, "reaction_energy": 127, "error": 2, "type": "retro-[4+2] cycloaddition"}, {"product": "C=C(C)CCCC(C)=O", "barrier": 235, "reaction_energy": 34, "error": 2}, {"product": "C=C(C)CC/C=C(/C)O", "barrier": 278, "reaction_energy": 76, "error": 2}, {"product": "CC(=O)CCC=C(C)C", "barrier": 304, "reaction_energy": 27, "error": 2}, {"product": "CC(C)=CC/C=C(/C)O", "barrier": 306, "reaction_energy": 69, "error": 2}]}

{"reactant": "CC[SiH](Cl)C(N)=C=NO", "reactions_kj_mol": [{"product": "CC[SiH](O)C(=N)C#N.Cl", "barrier": 86, "reaction_energy": -166, "error": 3, "type": "loss of hydrogen chloride"}, {"product": "CC[SiH](Cl)/C(N)=C/N=O", "barrier": 195, "reaction_energy": -36, "error": 3, "type": "[1,3] hydrogen shift"}]}

{"reactant": "CC1CCSN(C)N1", "reactions_kj_mol": [{"product": "C/N=N/C(C)CCS", "barrier": 165, "reaction_energy": 4, "error": 9}, {"product": "CNNC(C)CC=S", "barrier": 265, "reaction_energy": 50, "error": 2}, {"product": "C=NSCCC(C)N", "barrier": 295, "reaction_energy": -37, "error": 2}, {"product": "C=CCCSN(C)N", "barrier": 319, "reaction_energy": 85, "error": 2}, {"product": "C.CN1N=CCCS1", "barrier": 382, "reaction_energy": 54, "error": 9, "type": "loss of methane"}, {"product": "[CH2-][N+]#[SH]1CCC(C)N1", "barrier": 432, "reaction_energy": 223, "error": 9}]}

{"reactant": "C=C(C)/C=C/N.O[C@@H]1C[C@H]1OBr", "reactions_kj_mol": [{"product": "C=C(C)[C@H](CN)O[C@@H]1C[C@H]1OBr", "barrier": 246, "reaction_energy": -40, "error": 4, "type": "addition"}]}

{"reactant": "B[C@@H](O)[C@@](C)(F)C=C", "reactions_kj_mol": [{"product": "C=CC(C)(F)[BH2-]C=[OH+]", "barrier": 91, "reaction_energy": 36, "error": 2, "type": "[1,2] shift of a group"}]}

{"reactant": "C=C=NNCCCO", "reactions_kj_mol": [{"product": "CC#N.N=CCCO", "barrier": 123, "reaction_energy": -159, "error": 3}, {"product": "C=C1[N-][NH2+]CCCO1", "barrier": 158, "reaction_energy": 51, "error": 2}, {"product": "C=C/N=N/CCCO", "barrier": 233, "reaction_energy": -58, "error": 2, "type": "[1,3] hydrogen shift"}, {"product": "C=C1NNCCCO1", "barrier": 268, "reaction_energy": -80, "error": 2}, {"product": "C=C=NNCC=C.O", "barrier": 299, "reaction_energy": 51, "error": 2, "type": "loss of water"}]}

{"reactant": "O=C1CCC2=CCC=C12", "reactions_kj_mol": [{"product": "O=C1CCC2=C1CC=C2", "barrier": 100, "reaction_energy": -30, "error": 2, "type": "[1,5] hydrogen shift"}, {"product": "O=C1CCC2=C1C=CC2", "barrier": 110, "reaction_energy": -21, "error": 2, "type": "[1,5] hydrogen shift"}]}